Calculated relative energies of isomers, kcal/mol (electronic energies, gas phase; best shapes found; ±0.5 kcal/mol)

isomer,energy
CO[SiH]1C=CCO1,0.0
C#C[SiH](OC)OC,26.9
CO[Si]1(OC)C=C1,36.1
C=C=[Si](OC)OC,59.2
COC=C=[SiH]OC,84.6

isomer,energy
CSC(=O)SCO,0.0
CSC(=S)OCO,13.4
COC(=S)SCO,18.0
CSC1(O)OCS1,26.1